Easiest reactions found, calculated (gas phase, electronic energies; products apart; closed-shell steps only)

**CSC(C)(C)CBr**
  CSCC(C)(C)Br   reaction energy -1 ± 1 kcal/mol, activation energy 38 ± 1 kcal/mol
  CCC(C)(Br)SC   reaction energy 0 ± 1 kcal/mol, activation energy 65 ± 1 kcal/mol


**CC(=O)Oc1cc(Oc2ccccc2)n[nH]1**
  CC(=O)OC1C=C(Oc2ccccc2)N=N1   reaction energy 27 ± 1 kcal/mol, activation energy 57 ± 1 kcal/mol  ([1,5] hydrogen shift)
  CC(=O)Oc1cc(O)n[nH]1.c1ccccc#1   reaction energy 75 ± 1 kcal/mol, activation energy 93 ± 1 kcal/mol


**COC(N)(O)[SiH2]C**
  COC(=O)[SiH2]C.N   reaction energy -7 ± 1 kcal/mol, activation energy 38 ± 1 kcal/mol  (loss of ammonia)
  COC(=N)[SiH2]C.O   reaction energy 3 ± 1 kcal/mol, activation energy 44 ± 1 kcal/mol  (loss of water)
  CO.C[SiH2]C(=N)O   reaction energy 7 ± 1 kcal/mol, activation energy 46 ± 1 kcal/mol  (loss of methanol)
  C/[SiH]=C(/N)O.CO   reaction energy 37 ± 1 kcal/mol, activation energy 64 ± 1 kcal/mol  (loss of methanol)


**C=C1SC1(CN)SSC**
  C=C(S)/C(=C/N)SSC   reaction energy -13 ± 1 kcal/mol, activation energy 47 ± 2 kcal/mol
  C=N.CSSC1=C(C)S1   reaction energy 44 ± 1 kcal/mol, activation energy 66 ± 1 kcal/mol
  C=C(S)[C]SSC.C=N   reaction energy 55 ± 1 kcal/mol, activation energy 68 ± 1 kcal/mol
  C#CC(S)(CN)SSC   reaction energy 14 ± 1 kcal/mol, activation energy 72 ± 1 kcal/mol


**C=C(/N=C/C)C(N)Cl**
  C=C(C=N)/N=C/C.Cl   reaction energy 16 ± 1 kcal/mol, activation energy 32 ± 1 kcal/mol  (loss of hydrogen chloride)
  C[C@H]1CC([C@H](N)Cl)=N1   reaction energy 4 ± 1 kcal/mol, activation energy 42 ± 1 kcal/mol  (ring closure (ring of 4))
  C/C=N/C(C)(Cl)C=N   reaction energy -2 ± 1 kcal/mol, activation energy 53 ± 1 kcal/mol
  CC/N=C1/CC1(N)Cl   reaction energy 27 ± 1 kcal/mol, activation energy 64 ± 1 kcal/mol
  C=C=NCC.N=CCl   reaction energy 32 ± 1 kcal/mol, activation energy 68 ± 1 kcal/mol
  C=C/N=C(\C)C(N)Cl   reaction energy -1 ± 1 kcal/mol, activation energy 71 ± 1 kcal/mol  ([1,5] hydrogen shift)
  C=CNC(=C)C(N)Cl   reaction energy 2 ± 1 kcal/mol, activation energy 74 ± 1 kcal/mol  ([1,3] hydrogen shift)


**C[C@](Br)(C1=CN=C[SiH2]1)[C@H]1CO1**
  C[C@]1(Br)/C2=C/N=C\[SiH2]OC[C@@H]21   reaction energy -18 ± 1 kcal/mol, activation energy 50 ± 1 kcal/mol
  CC(=O)C(C)(Br)C1=CN=C[SiH2]1   reaction energy -27 ± 1 kcal/mol, activation energy 61 ± 2 kcal/mol
  Br[C@@]1([C@H]2CO2)C[C@@]12C=NC[SiH2]2   reaction energy 8 ± 1 kcal/mol, activation energy 72 ± 1 kcal/mol
  C[C@]1(Br)C2=CN=C[Si@H]2[C@@H]1CO   reaction energy 3 ± 1 kcal/mol, activation energy 75 ± 1 kcal/mol